Calculated reactions (electronic energies, gas phase; machine-learned potential)

{"reactant": "[SiH3]C1C=CCOO1", "reactions_kj_mol": [{"product": "O=CC/C=C\\O[SiH3]", "barrier": 87, "error": 2}, {"product": "O=C/C=C\\CO[SiH3]", "barrier": 118, "error": 2}, {"product": "O=C/C=C\\C(O)[SiH3]", "barrier": 170, "error": 9}]}